Addition, calculated (gas phase, no zero-point energy; relative to separate molecules; closed-shell steps only)

barrier, reaction energy in kJ/mol
CC(=O)CCC(=O)OC(C)=O.P | CC(=O)CCC(O)(P)OC(C)=O | 197 ± 4 | -21 ± 4
CC(=O)OC(=O)CC(F)F.S | CC(=O)OC(O)(S)CC(F)F | 178 ± 3 | -21 ± 3
CC(=O)OC(=O)CC(F)(F)F.P | CC(O)(P)OC(=O)CC(F)(F)F | 264 ± 4 | -33 ± 4
CC(=O)OC(=O)Cc1cccs1.[SiH4] | CC(=O)OC(=O)CC1([SiH3])C=CCS1 | 184 ± 4 | -37 ± 4
Cl.FCc1ccccc1 | FCC1=CC(Cl)CC=C1 | 203 ± 3 | +61 ± 3
CBC.FCc1ccccc1 | CBC[C@@H]1C=C[C@@H](CF)C=C1 | 272 ± 3 | +55 ± 3
NC(F)=C=CO.ONC1C=C1Br | N=C(F)/C(=C\O)[C@H]1[C@H](Br)[C@@H]1NO | 57 ± 4 | -351 ± 4
COCC(=O)OC(C)=O.P | COCC(=O)OC(C)OP | 275 ± 3 | -48 ± 3
C=[N+](C)[O-].FCCc1ccccc1 | CN(O)CC(CF)c1ccccc1 | 192 ± 4 | -86 ± 4
CCCC(=O)OC(C)=O.O=CO | CCCC(=O)OC(C)(O)OC=O | 49 ± 2 | -20 ± 2
Br.FCc1cccs1 | FCC1=CCC(Br)S1 | 151 ± 3 | +2 ± 2
C=CCC(=O)OC(C)=O.F | CC(=O)OC(=O)CC(C)F | 192 ± 3 | -72 ± 3
CC(=O)OC(=O)CCO.NO | CC(O)(ON)OC(=O)CCO | 184 ± 3 | -47 ± 3
C=CC=C.O=CCF | C=C=CCOCCF | 218 ± 2 | +32 ± 2
CC(=O)OC(=O)CCO.O=CO | CC(=O)O/C(=C/CO)OC(O)O | 167 ± 2 | +77 ± 2
C=CC(=C)C.FCCF | C=C(C)[C@H](C)[C@H](F)CF | 388 ± 3 | -96 ± 3
OCCF.c1ccncc1 | FCCOC1C=CNC=C1 | 295 ± 3 | +57 ± 3
C=C/C=C/OC.COC(=O)CF | C=CC([CH-][OH+]C)COC(=O)CF | 398 ± 4 | +239 ± 4
C=P.CC(=O)OC(=O)CC=O | CPO/C(=C/C=O)OC(C)=O | 116 ± 3 | -89 ± 3
C=C(C#N)CP.C[C@H]1C(N)[C@@H]1C | C=C(CP)C(=N)NC1[C@H](C)[C@H]1C | 234 ± 4 | -56 ± 4
C#CCC(=O)OC(C)=O.CP(C)C | C=C(CC(=O)OC(C)=O)CP(C)C | 324 ± 4 | -158 ± 4
CC(=O)OC(=O)COC(F)(F)F.CS | CSC(O)(COC(F)(F)F)OC(C)=O | 158 ± 4 | -42 ± 4
C#[N+][O-].C=CCF | C=NOC(=C)CF | 194 ± 2 | -109 ± 2
COCC(=O)OC(C)=O.P | COCC(OP)OC(C)=O | 271 ± 3 | -56 ± 3
CC(=O)OCF.c1c[nH]cn1 | CC(=O)O[C@H](F)[C@H]1N=CCN1 | 307 ± 3 | +10 ± 3